Calculated reactions, lowest barriers found (gas phase, electronic energies; relative to separate molecules; products apart, ions in contact; closed-shell steps only)

Reactions of C=P.O=C=NCBr
* CPC(=O)/N=C\Br, Ea = 101 ± 2 kJ/mol; reaction energy -78 ± 2 kJ/mol
* O=C(CP)/N=C\Br, Ea = 105 ± 2 kJ/mol; reaction energy -72 ± 2 kJ/mol
* C=NC(=O)CPBr, Ea = 112 ± 2 kJ/mol; reaction energy -133 ± 2 kJ/mol
* BrC/N=C1/OCP1, Ea = 184 ± 2 kJ/mol; reaction energy -1 ± 2 kJ/mol
* C=PO/C=N/CBr, Ea = 191 ± 2 kJ/mol; reaction energy -58 ± 2 kJ/mol

Reactions of Nc1ccc(CN=C=O)cc1.O=CO
* Nc1ccc(CNC(=O)OC=O)cc1, Ea = 43 ± 4 kJ/mol; reaction energy -57 ± 4 kJ/mol
* NC1=CCC(CN=C=O)(OC=O)C=C1, Ea = 210 ± 4 kJ/mol; reaction energy +81 ± 4 kJ/mol
* N[C@@]12C=C[C@@](CN=C=O)(C=C1)O[C@H]2O, Ea = 226 ± 4 kJ/mol; reaction energy +148 ± 4 kJ/mol
* Nc1ccc(/C=N\C(=O)C(O)O)cc1, Ea = 229 ± 4 kJ/mol; reaction energy +33 ± 4 kJ/mol

Reactions of C=C(CO)CC(C)CC
* C/C=C/C.C=C(C)CO, Ea = 242 ± 2 kJ/mol; reaction energy +86 ± 2 kJ/mol
* C=C(C)CO.C=CCC, Ea = 253 ± 2 kJ/mol; reaction energy +97 ± 2 kJ/mol

Reactions of C=COC.N#CCN=C=O
* COC(C)N=C=CN=C=O, Ea = 149 ± 3 kJ/mol; reaction energy +6 ± 3 kJ/mol
* COCCC(=O)/N=C\C#N, Ea = 154 ± 3 kJ/mol; reaction energy -33 ± 3 kJ/mol
* COC(C)C(=O)/N=C/C#N, Ea = 169 ± 3 kJ/mol; reaction energy -37 ± 3 kJ/mol
* CO[C@H](C)[C@@H](C#N)N=C=O, Ea = 255 ± 9 kJ/mol; reaction energy -109 ± 3 kJ/mol

Reactions of NN.O=C=NC[SiH3]
* NN/C(O)=N\C[SiH3], Ea = 148 ± 2 kJ/mol; reaction energy -25 ± 2 kJ/mol
* NN[SiH2]CN=C=O.[H][H], Ea = 165 ± 2 kJ/mol; reaction energy -38 ± 2 kJ/mol

Reactions of CCN(O)CC=S
* CCN1CC(S)O1, Ea = 178 ± 2 kJ/mol; reaction energy +27 ± 2 kJ/mol
* C=CS.CCN=O, Ea = 195 ± 2 kJ/mol; reaction energy +93 ± 2 kJ/mol
* CC/N=C/C=S.O, Ea = 217 ± 2 kJ/mol; reaction energy -116 ± 2 kJ/mol
* CC/N=C\C=S.O, Ea = 227 ± 2 kJ/mol; reaction energy -95 ± 2 kJ/mol
* CCN1CCSO1, Ea = 230 ± 9 kJ/mol; reaction energy -9 ± 2 kJ/mol
* C/C=N\CC=S.O, Ea = 254 ± 2 kJ/mol; reaction energy -93 ± 2 kJ/mol
* C/C=N/CC=S.O, Ea = 254 ± 2 kJ/mol; reaction energy -106 ± 2 kJ/mol
* CCNCC=S=O, Ea = 266 ± 9 kJ/mol; reaction energy -106 ± 2 kJ/mol
* C[C@H]1[C@H](S)CN1O, Ea = 299 ± 2 kJ/mol; reaction energy -11 ± 2 kJ/mol
* C=C[S-].CC[NH+]=O, Ea = 395 ± 9 kJ/mol; reaction energy +181 ± 9 kJ/mol
* CC.O=NCC=S, Ea = 444 ± 2 kJ/mol; reaction energy +100 ± 2 kJ/mol

Reactions of CSCN=C=O.F
* CSCNC(=O)F, Ea = 136 ± 2 kJ/mol; reaction energy -77 ± 2 kJ/mol
* CSC/N=C(/O)F, Ea = 163 ± 2 kJ/mol; reaction energy +11 ± 2 kJ/mol

Reactions of C=CO.O=C=NCCl
* O=CCC(=O)NCCl, Ea = 69 ± 2 kJ/mol; reaction energy -123 ± 2 kJ/mol
* O=C(CCO)/N=C\Cl, Ea = 139 ± 2 kJ/mol; reaction energy -53 ± 2 kJ/mol
* C=NC(=O)CC=O.Cl, Ea = 151 ± 2 kJ/mol; reaction energy -3 ± 2 kJ/mol
* CC(O)C(=O)/N=C\Cl, Ea = 174 ± 2 kJ/mol; reaction energy -67 ± 2 kJ/mol
* C=CO/C(O)=N\CCl, Ea = 187 ± 2 kJ/mol; reaction energy -12 ± 2 kJ/mol